[3,3] sigmatropic shift, calculated (electronic energies, gas phase; closed-shell steps only; ±0.7 kcal/mol)

(barrier, reaction energy; kcal/mol)
C=C=C(N)C(C)OC(=C)C | C=C(CC(C)=O)/C(N)=C/C | 30 | -34
C=C1CC=C=C(C)C(C)(O)S1 | C/C(O)=C(\C)C1=CCC(=S)C1 | 34 | -30
C#CCC/N=C(/CBr)OC | C=C=CC(CBr)(N=C)OC | 40 | 9
C=CNC(C)/C=C/N | C/C=C/C(N)CC=N | 35 | -4
C=CCC/N=C(/CC(=O)OC)OC | C=CCC(CC(=O)OC)(N=C)OC | 47 | 7
CO/C(CCF)=N\CCC#N | C=C=NC(CCF)(N=C)OC | 57 | 38